Calculated reactions (electronic energies, gas phase; relative to separate molecules; machine-learned potential)

Start: N[C@@H]1CC=C[C@H](C=O)C1
1. O[C@H]1N[C@@H]2CC=C[C@H]1C2; barrier 130 ± 3 kJ/mol
2. N[C@@H]1C=C[C@@H]2[C@H](O)[C@@H]2C1; barrier 179 ± 3 kJ/mol
3. C=CCC(C=O)CC=N; barrier 252 ± 3 kJ/mol
4. C=O.NC1C=CC=CC1; barrier 320 ± 3 kJ/mol  (loss of formaldehyde)

Start: CC1N=C(C#N)C[SiH2]1
1. C/C=N/C1(C#N)C[SiH2]1; barrier 225 ± 2 kJ/mol  ([1,3] shift of a group)
2. C=C[SiH2]CC(=N)C#N; barrier 270 ± 2 kJ/mol
3. C.N#CC1=C[SiH2]C=N1; barrier 315 ± 2 kJ/mol  (loss of methane)
4. CC1N=C(C#[NH+])C[SiH-]1; barrier 393 ± 9 kJ/mol  ([1,5] hydrogen shift)
5. CC1=NC(=C=N)C[SiH2]1; barrier 397 ± 3 kJ/mol  ([1,5] hydrogen shift)
6. N=C=C1C[SiH2]C2CN12; barrier 443 ± 3 kJ/mol

Start: C=C(C)C(=S)S.NCC1NC1=O
1. C[C@@H](COC1=N[C@H]1CN)C(=S)S; barrier 172 ± 4 kJ/mol  (addition)
2. C[C@@H](CN1C(=O)[C@@H]1CN)C(=S)S; barrier 274 ± 4 kJ/mol  (addition)